Calculated barriers (electronic energies, gas phase; closed-shell steps only; machine-learned potential)

From C#CNB(C)CC

| product | barrier (kJ/mol) |
|---|---|
| C=C=[NH+]/[B-](C)=C/C | 215 ± 2 |
| C=C=[NH+]/[B-](C)=C\C | 226 ± 2 |
| C#CNBC.C=C | 227 ± 2 |
| C=C=[NH+][B-](=C)CC | 228 ± 2 |
| C=C1CCB(C)N1 | 310 ± 2 |
| C=C=NB(C)CC | 359 ± 2 |

From COB[C@]1(Cl)C[C@H]1C

| product | barrier (kJ/mol) |
|---|---|
| COB=C(Cl)C(C)C | 233 ± 2 |
| C/C=C\C(Cl)BOC | 254 ± 2 |
| CC/C=C(/Cl)BOC | 255 ± 9 |
| COBC(Cl)=C(C)C | 258 ± 3 |
| C=C(C)C(Cl)BOC | 262 ± 2 |
| COB(Cl)[C@H]1C[C@H]1C | 328 ± 2 |

From C=COC1(C)CS1

| product | barrier (kJ/mol) |
|---|---|
| CC(=S)CCC=O | 185 ± 2 |
| C=CO/C(C)=C/S | 193 ± 2 |
| C=COC(=C)CS | 201 ± 2 |
| C=CO/C(C)=C\S | 202 ± 2 |
| C=C(C)SCC=O | 206 ± 2 |
| C=C1CS1.CC=O | 235 ± 2 |
| CC1=CS1.CC=O | 248 ± 2 |

From S=CC1=CCCO1

| product | barrier (kJ/mol) |
|---|---|
| S/C=C1/C=CCO1 | 263 ± 2 |
| [S-]/C=C1\CCC=[O+]1 | 265 ± 2 |
| C/C=C\C(=O)C=S | 294 ± 2 |
| [S-]/C=C1\C=CC[OH+]1 | 317 ± 2 |

From CCC(C)(Cl)N(O)C=C=S

| product | barrier (kJ/mol) |
|---|---|
| CCC(C)(Cl)[N+](=O)/C=C/[S-] | 133 ± 9 |
| CCC(C)(Cl)/N=C/C(O)=S | 157 ± 9 |
| C#CS.CCC(C)(Cl)N=O | 203 ± 3 |
| C=C(Cl)CC.O/N=C\C=S | 217 ± 3 |
| CCC(C)(Cl)N([O-])CC#[S+] | 265 ± 9 |

From OC1OC1=C=S

| product | barrier (kJ/mol) |
|---|---|
| [O-]/C(C#[S+])=C/O | 71 ± 9 |
| [O-]/C(C#[S+])=C\O | 95 ± 9 |
| O=COC#CS | 180 ± 2 |
| O=COC=C=S | 180 ± 2 |

From N#CCC(=O)C1CO1

| product | barrier (kJ/mol) |
|---|---|
| N#C/C=C(/[O-])C1C[OH+]1 | 219 ± 2 |
| N#CCC(=O)CC=O | 246 ± 9 |
| CC(=O)C(=O)CC#N | 268 ± 9 |
| N#C/C=C(\O)C1CO1 | 277 ± 2 |
| C1CO1.N#CC=C=O | 376 ± 2 |
| C=C=N.O=C=C1CO1 | 392 ± 2 |
| N=C1CC(=O)[C@H]2O[C@@H]12 | 403 ± 3 |

From CCN[C@H]1CN[C@@H]1O

| product | barrier (kJ/mol) |
|---|---|
| CCNC(C=O)CN | 165 ± 2 |
| CCNC1C=NC1.O | 257 ± 2 |
| C=N.CCN/C=C\O | 285 ± 9 |
| CCNCCNC=O | 350 ± 2 |

From C=C(SCO)C1(C)CCS1

| product | barrier (kJ/mol) |
|---|---|
| C=O.CC(=S)C1(C)CCS1 | 143 ± 3 |
| C/C(CC=S)=C(/C)SCO | 210 ± 9 |
| C=C(S)C1(C)CCS1.C=O | 216 ± 3 |
| CC1=C(SCO)CSCC1 | 224 ± 9 |
| C=C.C=C(SCO)C(C)=S | 281 ± 9 |
| C[C@]1([C@@H]2COCS2)CCS1 | 287 ± 3 |

From Cc1[n+]#csc1-c1nsnc1[O-]

| product | barrier (kJ/mol) |
|---|---|
| C=C1N=[C-][S+]=C1c1nsnc1O | 126 ± 9 |
| C=C1N=C=[S+]/C1=C1/NSN=C1[O-] | 162 ± 9 |
| Cc1nc2sc1-c1nsn-2c1=O | 367 ± 9 |

From [CH2+]/C(C)=C1/CC1C(C)(C)C

| product | barrier (kJ/mol) |
|---|---|
| C=C(C)[C@H]1C[C@@]1(C)[C+](C)C | 96 ± 2 |
| C.C=C(C)[C+]1CC1=C(C)C | 259 ± 2 |

From CCC1=COC1

| product | barrier (kJ/mol) |
|---|---|
| C=C(C=O)CC | 119 ± 1 |
| C#CCC.C=O | 327 ± 1 |